Calculated reactions, lowest barriers found (gas phase, no zero-point energy; relative to separate molecules; ±3 kJ/mol)

Start: N[C@H]1[C@@H](Cl)O[C@@]1(O)C=O
- N[C@@H](C=O)[C@](O)(Cl)C=O: barrier 144 kJ/mol, reaction energy -42 kJ/mol
- N[C@H]1[C@@H](Cl)O[C@]12O[C@H]2O: barrier 192 kJ/mol, reaction energy +74 kJ/mol
- N[C@H](C(=O)C=O)[C@H](O)Cl: barrier 215 kJ/mol, reaction energy -34 kJ/mol
- N=CC(Cl)O/C(O)=C/O: barrier 217 kJ/mol, reaction energy +67 kJ/mol


Start: FC12C=C1C2.N/C=C(\F)PF
- N/C=C(\F)P(F)C1C=C(F)C1: barrier 35 kJ/mol, reaction energy -306 kJ/mol
- NC[C@](F)(PF)[C@@H]1C2=C[C@@]21F: barrier 125 kJ/mol, reaction energy -50 kJ/mol


Start: CNNC#CN.COC1OC1=S
- CNN=C=C(N)S[C@H]1O[C@@H]1OC: barrier 85 kJ/mol, reaction energy -141 kJ/mol